Substituent effects on [R]C1=CC(=O)C=CC1=O with formonitrile oxide ([3+2] cycloaddition), computed (gas phase, electronic energies; relative to separate molecules; lowest routes found; ±0.04 eV)

R = 2-thienyl: C#[N+][O-].O=C1C=CC(=O)C(c2cccs2)=C1 → O=C1C=CC(=O)[C@@]2(c3cccs3)C=NO[C@@H]12

barrier, eV
C#[N+][O-].O=C1C=CC(=O)C=C1 → O=C1C=CC(=O)[C@@H]2C=NO[C@H]12: 0.44
C#[N+][O-].O=C1C=CC(=O)C(C2CC2)=C1 → O=C1C=CC(=O)[C@@]2(C3CC3)C=NO[C@@H]12: 0.53
C#CC1=CC(=O)C=CC1=O.C#[N+][O-] → C#C[C@@]12C=NO[C@@H]1C(=O)C=CC2=O: 0.53
C#[N+][O-].O=C1C=CC(=O)C(c2cccs2)=C1 → O=C1C=CC(=O)[C@@]2(c3cccs3)C=NO[C@@H]12: 0.55
C#[N+][O-].O=CC1=CC(=O)C=CC1=O → O=C[C@@]12C=NO[C@@H]1C(=O)C=CC2=O: 0.55
C#[N+][O-].CC#CC1=CC(=O)C=CC1=O → CC#C[C@@]12C=NO[C@@H]1C(=O)C=CC2=O: 0.55
C#[N+][O-].O=C1C=CC(=O)C(CO)=C1 → O=C1C=CC(=O)[C@@]2(CO)C=NO[C@@H]12: 0.57
C#[N+][O-].O=C1C=CC(=O)C(CCO)=C1 → O=C1C=CC(=O)[C@@]2(CCO)C=NO[C@@H]12: 0.69
C#[N+][O-].NC1=CC(=O)C=CC1=O → N[C@@]12C=NO[C@@H]1C(=O)C=CC2=O: 0.83